Lowest calculated barriers found (electronic energies, gas phase; relative to separate molecules; products apart, ions in contact; closed-shell steps only)

Reactant: CC1CCCC(O)=C1S
Product: C[C@@H]1CCCC(=O)[C@@H]1S
Reaction energy: -3.6 ± 0.6 kcal/mol
Barrier: 38.6 ± 0.6 kcal/mol

Reactant: CC1CCCC(O)=C1S
Product: C[C@@H]1CCCC(=O)[C@H]1S
Reaction energy: -4.8 ± 0.6 kcal/mol
Barrier: 65.5 ± 0.6 kcal/mol

Reactant: CC1CCCC(O)=C1S
Product: C.OC1=CCCC=C1S
Reaction energy: +23.7 ± 0.6 kcal/mol
Barrier: 85.9 ± 0.6 kcal/mol

Reactant: CC1CCCC(O)=C1S
Product: CCCC(C)C(S)=C=O
Reaction energy: +20.9 ± 0.6 kcal/mol
Barrier: 94.6 ± 0.6 kcal/mol

Reactant: CC1CCCC(O)=C1S
Product: C=C[C@@H](C)[C@@H](S)C(=C)O
Reaction energy: +30.5 ± 0.6 kcal/mol
Barrier: 98.3 ± 0.7 kcal/mol

Reactant: N[C@@H]1[C@@H]2NC[C@@]1(O)CO2
Product: N[C@@H]1C=NC[C@@]1(O)CO
Reaction energy: -0.3 ± 0.6 kcal/mol
Barrier: 56.3 ± 0.6 kcal/mol

Reactant: N[C@@H]1[C@@H]2NC[C@@]1(O)CO2
Product: CN[C@@H]1OCC(=O)[C@@H]1N
Reaction energy: -0.2 ± 0.6 kcal/mol
Barrier: 85.2 ± 0.7 kcal/mol

Reactant: N[C@@H]1[C@@H]2NC[C@@]1(O)CO2
Product: CO[C@H]1NCC(=O)[C@@H]1N
Reaction energy: +3.2 ± 0.6 kcal/mol
Barrier: 89.7 ± 0.6 kcal/mol

Reactant: N[C@@H]1[C@@H]2NC[C@@]1(O)CO2
Product: C=N[C@@H]1OC[C-](O)[C@@H]1[NH3+]
Reaction energy: +80.5 ± 0.6 kcal/mol
Barrier: 90.5 ± 0.6 kcal/mol

Reactant: C=COCN=C.NSC12CP1C2
Product: C=NCOCCNSC12CP1C2
Reaction energy: -15.5 ± 0.8 kcal/mol
Barrier: 63.3 ± 0.9 kcal/mol

Reactant: CSC(N)F.N/C=C(\F)P1NO1
Product: CS[C@@H](F)N[C@@H](N)[C@H](F)P1NO1
Reaction energy: -11.3 ± 0.8 kcal/mol
Barrier: 57.0 ± 0.9 kcal/mol

Reactant: CSC(N)F.N/C=C(\F)P1NO1
Product: CSC(=[NH2+])F.N/C=C(\F)[P-]ON
Reaction energy: +43.0 ± 2.2 kcal/mol
Barrier: 57.4 ± 2.2 kcal/mol

Reactant: CC(C#N)CP
Product: C=P.CC=C=N
Reaction energy: +51.6 ± 0.4 kcal/mol
Barrier: 60.5 ± 0.4 kcal/mol

Reactant: CC(C#N)CP
Product: CC1[C]NPC1
Reaction energy: +28.2 ± 0.4 kcal/mol
Barrier: 65.3 ± 0.4 kcal/mol

Reactant: CC(C#N)CP
Product: CC1CPC1=N
Reaction energy: +12.5 ± 0.4 kcal/mol
Barrier: 80.3 ± 0.5 kcal/mol

Reactant: CC(C#N)CP
Product: C=P.CCC#N
Reaction energy: +24.2 ± 0.4 kcal/mol
Barrier: 81.1 ± 2.0 kcal/mol

Reactant: CC(C#N)CP
Product: [C-]#[N+]CC(C)P
Reaction energy: +22.6 ± 0.4 kcal/mol
Barrier: 93.8 ± 0.4 kcal/mol

Reactant: CC(C#N)CP
Product: C[C@@H]1C(=N)[C@H]1P
Reaction energy: +37.3 ± 0.4 kcal/mol
Barrier: 108.2 ± 0.4 kcal/mol

Reactant: C=CC(C)(C)COCO
Product: C=CC(C)(C)CO.C=O
Reaction energy: +17.9 ± 0.4 kcal/mol
Barrier: 48.0 ± 0.4 kcal/mol

Reactant: C=CC(C)(C)COCO
Product: CC1(C)CCOCOC1
Reaction energy: -10.4 ± 0.4 kcal/mol
Barrier: 61.7 ± 0.4 kcal/mol

Reactant: C=CC(C)(C)COCO
Product: CC1(C)COCC1CO
Reaction energy: -11.5 ± 0.4 kcal/mol
Barrier: 79.6 ± 0.4 kcal/mol

Reactant: C=CC(C)(C)COCO
Product: C[C@@H]1C[C@@]1(C)COCO
Reaction energy: +5.2 ± 0.4 kcal/mol
Barrier: 83.1 ± 2.0 kcal/mol

Reactant: C=CC(C)(C)COCO
Product: C=CC(C)(C)C.O=CO
Reaction energy: -11.6 ± 0.4 kcal/mol
Barrier: 86.4 ± 0.4 kcal/mol